[R]CN=C=O ([1,3] shift of a group): calculated barriers for 16 substituents R (electronic energies, gas phase; closed-shell steps only; lowest routes found; ±0.5 kcal/mol)

R = cyanomethyl: N#CCCN=C=O → N#CCCOC#N

| R | barrier (kcal/mol) | reaction energy (kcal/mol) |
|---|---|---|
| dimethylamino | 33 | 23 |
| amino | 48 | 20 |
| methylthio | 60 | 26 |
| trifluoromethoxy | 81 | 26 |
| isopropyl | 83 | 25 |
| methyl | 85 | 25 |
| fluoro | 89 | 25 |
| fluoromethyl | 90 | 28 |
| chloro | 91 | 27 |
| chloromethyl | 91 | 27 |
| cyanomethyl | 91 | 27 |
| H | 92 | 27 |
| bromo | 92 | 28 |
| difluoromethyl | 94 | 29 |
| dihydroxyboryl | 94 | 27 |
| cyano | 95 | 29 |